Calculated barriers for different R in [R]C1CN1 (ring opening) (electronic energies, gas phase; lowest routes found; from a machine-learned potential)

R = tert-butyl: CC(C)(C)C1CN1 → C=[NH+][CH-]C(C)(C)C

barrier, kcal/mol
O=[N+]([O-])C1CN1 → C=[NH+]C=[N+]([O-])[O-]: 43.3 ± 0.5
OC1CN1 → [CH2-]/[NH+]=C\O: 51.7 ± 0.3
C=C(C)C1CN1 → C=[NH+][CH-]C(=C)C: 38.6 ± 0.4
CC(C)(C)C1CN1 → C=[NH+][CH-]C(C)(C)C: 47.7 ± 0.5
O=C(O)C1CN1 → C=[NH+]/C=C(\[O-])O: 43.5 ± 0.4
FC(F)(F)c1ccc(C2CN2)cc1 → C=[NH+][CH-]c1ccc(C(F)(F)F)cc1: 40.0 ± 0.9
c1ccc(OC2CN2)cc1 → [CH2-]/[NH+]=C/Oc1ccccc1: 44.5 ± 0.7
CC1CN1 → C=[NH+][CH-]C: 47.0 ± 0.3
C1CC(C2CN2)C1 → C=[NH+][CH-]C1CCC1: 47.3 ± 0.5
Fc1ccc(C2CN2)cc1 → C=[NH+][CH-]c1ccc(F)cc1: 40.3 ± 0.7
OCC1CN1 → C=[NH+][CH-]CO: 51.7 ± 0.4
SC1CN1 → [CH2-]/[NH+]=C/S: 41.8 ± 0.3
CC(=O)CC1CN1 → C=[NH+][CH-]CC(C)=O: 46.8 ± 0.5
C1CC1C1CN1 → C=[NH+][CH-]C1CC1: 47.8 ± 0.5
c1coc(C2CN2)c1 → [CH2-]/[NH+]=C\c1ccco1: 45.9 ± 0.6
C1CN1 → C=[NH+][CH2-]: 48.4 ± 0.2
c1csc(C2CN2)c1 → [CH2-]/[NH+]=C/c1cccs1: 38.4 ± 0.6
OCCC1CN1 → C=[NH+][CH-]CCO: 50.1 ± 0.4
FCC1CN1 → C=[NH+][CH-]CF: 47.7 ± 0.4
CC(=O)C1CN1 → C=[NH+]/C=C(\C)[O-]: 43.5 ± 0.4
c1ccc(C2CN2)cc1 → C=[NH+][CH-]c1ccccc1: 40.1 ± 0.6
C=CC1CN1 → C=C[CH-][NH+]=C: 38.5 ± 0.4
OB(O)C1CN1 → C=[NH+]C=[B-](O)O: 47.2 ± 0.4
CS(=O)(=O)C1CN1 → C=[NH+]C=S(C)(=O)[O-]: 44.6 ± 0.5
N#CC1CN1 → C=[NH+][CH-]C#N: 41.9 ± 0.4
ClC1CN1 → C=[NH+][CH-]Cl: 42.9 ± 0.3
Clc1ccc(C2CN2)cc1 → C=[NH+][CH-]c1ccc(Cl)cc1: 40.0 ± 0.7
N#Cc1ccc(C2CN2)cc1 → [CH2-]/[NH+]=C/c1ccc(C#N)cc1: 39.6 ± 0.8
CCC1CN1 → C=[NH+][CH-]CC: 48.0 ± 0.4
O=CC1CN1 → C=[NH+]/C=C/[O-]: 38.7 ± 0.3
COC(=O)C1CN1 → C=[NH+]/C=C(\[O-])OC: 44.2 ± 0.5
Cc1ccc(C2CN2)cc1 → C=[NH+][CH-]c1ccc(C)cc1: 40.0 ± 0.7
FC1CN1 → C=[NH+][CH-]F: 44.5 ± 0.3
BrC1CN1 → C=[NH+][CH-]Br: 42.9 ± 0.3
CC(C)C1CN1 → C=[NH+][CH-]C(C)C: 48.2 ± 0.5